Isomers by computed energy, eV (gas phase, electronic energies; best shapes found; ±0.02 eV)

| isomer | energy |
|---|---|
| C=NC1=C(C)C(=O)SC1 | 0.00 |
| C=C1C(=O)SC/C1=N/C | 0.36 |
| CC12CN=C1CSC2=O | 0.89 |
| C=NC1(C(C)=C=O)CS1 | 1.60 |
| C=N/C(=C/S)C(C)=C=O | 1.64 |
| C=NC(C=S)C(C)=C=O | 1.82 |

---

| isomer | energy |
|---|---|
| CCB1CC(O)O1 | 0.00 |
| CCC1(O)CBO1 | 0.22 |
| C=C(O)OBCC | 0.45 |
| CCBCC(=O)O | 0.54 |

---

| isomer | energy |
|---|---|
| C/C(Br)=N/C(=O)F | 0.00 |
| O=C=NCC(F)Br | 0.20 |
| O=C=NC(Br)CF | 0.28 |
| O=C(F)/N=C/CBr | 0.29 |
| FC1=NC(Br)CO1 | 0.54 |
| FC1=NCC(Br)O1 | 0.56 |
| O/C(F)=N\C=C\Br | 0.93 |
| O=C(F)N1CC1Br | 0.96 |

---

| isomer | energy |
|---|---|
| CC1=CCB1N | 0.00 |
| CC#CCBN | 0.39 |
| C=C=C(C)BN | 0.40 |
| C/C=C1/CB1N | 0.96 |

---

| isomer | energy |
|---|---|
| CC(NC=S)C(C)(C)N | 0.00 |
| C[C@H]1N[C@@H](S)NC1(C)C | 0.37 |
| CC(/N=C/S)C(C)(C)N | 0.58 |

---

| isomer | energy |
|---|---|
| CO/C(CC(=O)O)=N/O | 0.00 |
| COC1=NOC(O)(O)C1 | 0.30 |
| COC(CC(=O)O)N=O | 0.95 |
| O=NC1CC(O)(O)CO1 | 1.27 |
| COC1CC(=O)ON1O | 1.64 |